Lowest calculated barriers found (electronic energies, gas phase; machine-learned potential, ±3 kJ/mol)

CNNC1=NCCNCO1

| product | barrier (kJ/mol) | reaction energy (kJ/mol) |
|---|---|---|
| C=NCCNC(=O)NNC | 138 | -35 |
| C=NCC/N=C(\O)NNC | 151 | 16 |
| CNN=C=NCCNCO | 254 | 101 |
| C=NCOC(N=C)NNC | 323 | 141 |